Easiest reactions found, calculated (gas phase, no zero-point energy; products in contact; closed-shell steps only; from a machine-learned potential)

reaction, barrier, reaction energy (kJ/mol)
CP(C)CC(C(=O)[O-])C(F)(F)F -> CP(C)C/C(=C(\[O-])O)C(F)(F)F | 196 ± 4 | +66 ± 4
CP(C)CC(C(=O)[O-])C(F)(F)F -> CP(C)CC(C(=O)[O-])=C(F)F.F | 294 ± 4 | +49 ± 4
CP(C)CC(C(=O)[O-])C(F)(F)F -> [CH2-]C(C(=O)OP(C)C)C(F)(F)F | 307 ± 4 | +217 ± 4
C=C(C)C(C)C(=O)[O-] -> C=C(C)/C(C)=C(/[O-])O | 197 ± 1 | +77 ± 1
C=C(C)C(C)C(=O)[O-] -> C=C(C)O/C([O-])=C\C | 263 ± 1 | +145 ± 1
C=C(C)C(C)C(=O)[O-] -> C=C(C)O/C([O-])=C/C | 263 ± 1 | +137 ± 1
C=C(C)C(C)C(=O)[O-] -> C#CC.C/C=C(/[O-])O | 323 ± 1 | +257 ± 1
C=C(C)CC(C(=O)[O-])c1ccco1 -> C=C(C)CO/C([O-])=C/c1ccco1 | 238 ± 2 | +101 ± 2
CS(=O)(=O)C(CO)C(=O)[O-] -> CS(=O)([O-])=CCO.O=C=O | 129 ± 3 | +109 ± 3
CS(=O)(=O)C(CO)C(=O)[O-] -> CS(=O)([O-])=C(CO)C(=O)O | 185 ± 3 | +32 ± 3
CS(=O)(=O)C(CO)C(=O)[O-] -> C=S(=O)(O)C(CO)C(=O)[O-] | 281 ± 3 | +223 ± 3
CS(=O)(=O)C(CO)C(=O)[O-] -> COC(=O)C(CO)S(=O)[O-] | 297 ± 3 | +49 ± 3
O=C([O-])C(CCl)COc1ccccc1 -> C=C(COc1ccccc1)C(=O)O.[Cl-] | 206 ± 4 | -35 ± 4
O=C([O-])C(CCl)COc1ccccc1 -> [O-]/C(=C/COc1ccccc1)OCCl | 434 ± 4 | +125 ± 4
CC(C(=O)[O-])c1ccccc1 -> C/C=C(\[O-])Oc1ccccc1 | 268 ± 2 | +136 ± 2
CC(C(=O)[O-])c1ccccc1 -> CC(C(=O)O)c1c[c-]ccc1 | 353 ± 2 | +210 ± 2